Addition: 25 computed examples (gas phase, no zero-point energy; relative to separate molecules; closed-shell steps only; ±0.8 kcal/mol)

reaction energy in kcal/mol
C=C(N)N=C=O.CC(Cl)C#CN>>C/C(N)=N\C(=O)C(C)(Cl)C#CN  -23
CC/N=C/ON.CCN(S)C#N>>C/C=N\C(/N=C/N(S)CC)ON  -13
C/N=C/CF.C=NC1=NC1>>C=NC1=CN1C(CF)NC  14
CC(O)N=C=N.NC(F)C1=CN1>>C/C(O)=N/C(=N)[C@@]1([C@@H](N)F)CN1  -88
CNCC(C)S.CPC1=C(Br)C1>>CPC1([NH+](C)CC(C)S)C[C-]1Br  15
C=C1C(=O)C1P.O=C1PC=C1O>>O=C1P[C@@H](C[C@H]2C(=O)[C@H]2P)C1=O  -37
C#CC1=CCC1.Clc1nnn[nH]1>>C#C[C@@]1(N2N=NN[C@H]2Cl)C=CC1  1
C=C1[C@@H]2N[C@]12O.CC(=C=N)NN>>C[C@@](C#N)(C[C@@H]1[C@@H]2N[C@]12O)NN  -57
C/C=C(/Cl)CO.C=CC(N)(N)O>>C=CC(Cl)(CO)CCC(N)(N)O  -27
CC1CSN1O.S=CCl>>C[C@@H]1CSN1O[C@@H](S)Cl  -15
NC(=S)/N=C/P.NC1CC2=C1C2>>N/C(S)=N/[C@@H](P)[C@H]1C2=C(C2)[C@@H]1N  -15
C=N/N=C\CO.NP(F)C=C=O>>C=N/N=C\CO/C(O)=C\P(N)F  -10
Cc1ccc[nH]1.OC/C=C1\BN1>>CC1=C[C@@H]([C@H](CO)C2=NB2)CN1  -11
C#CC(=N)SC.FCC1(Br)CO1>>CSC(N)=C=C[C@@H]1O[C@]1(Br)CF  -22
CC(=O)C(=O)P.N=COC1CN1>>CC(=O)C(=O)PNCOC1CN1  -18
C1=NP1.CC/C=N/NC>>C/C=C\N(NC)N1CP1  7
C=C1OP1.ClCOc1cnn[nH]1>>ClCOC1(/C=C2\OP2)C=NNN1  5
C=COCBr.O=C1CCC1=S>>S=C1CC=C1OCCOCBr  -7
CC#CCNP.N#C/C(N)=C\Br>>CC#CCN(P)C(=N)/C(N)=C\Br  -14
C/C(Br)=C\F.N=C1OC1O>>C=C(Br)[C@@H](F)[C@]1(N)O[C@H]1O  -27
O/C(Cl)=C1/CS1.OC1NNC1=S>>O[C@@H]1NN=C1S[C@@]1([C@H](O)Cl)CS1  -28
C=CC(=O)C#N.OCC(O)CS>>C=C[C@@](O)(C#N)O[C@@H](CO)CS  -7
CSc1csnc1C.NC1=C2CC12S>>CSC1=CSN[C@@]1(C)NC1=C2C[C@]21S  15
C=NC(=O)N=N.CN(CF)SN>>N=N/C(O)=N/CCN(CF)SN  -21
C1NNCO1.C=C([SiH3])SN>>CC([SiH3])(SN)N1COCN1  -15